Loss of hydrogen fluoride, calculated (gas phase, electronic energies; products apart; closed-shell steps only; ±0.6 kcal/mol)

(barrier, reaction energy; kcal/mol)
NC1(F)CCCCN1OCO | F.N=C1CCCCN1OCO | 30.4 | 11.7
CC/N=C(\N)C(C)(N)F | CCNC(=N)C(C)=N.F | 38.7 | 12.1
FC1(Cl)CCCS1 | ClC1=CCCS1.F | 56.2 | 14.0
NCC(O)(O)CCF | C=CC(O)(O)CN.F | 61.2 | 13.2
OC(O)(CCF)C(F)F | C=CC(O)(O)C(F)F.F | 62.8 | 15.0
OC(O)CC(F)(F)F | F.OC(O)C=C(F)F | 75.6 | 32.4
FC(F)(F)n1cccc1 | F.FC(F)=[N+]1[C-]=CC=C1 | 89.7 | 99.5